Computed reactions and their energies (gas phase, electronic energies; products apart; closed-shell steps only)

Reactions of COC1(N(C)O)CCO1

| product | reaction energy (kcal/mol) | kind |
|---|---|---|
| C=C.COC(=O)N(C)O | -9.2 ± 0.6 | retro-[2+2] cycloaddition |
| C=NC1(OC)CCO1.O | -19.4 ± 0.7 | loss of water |
| CN(O)C1=CCO1.CO | 34.0 ± 0.6 | loss of methanol |
| CO/C(=C/CO)N(C)O | 4.9 ± 0.6 |  |

Reactions of S=C(CS)/C(Cl)=N\S

| product | reaction energy (kcal/mol) | kind |
|---|---|---|
| S/N=C(/Cl)C1(S)CS1 | 1.3 ± 0.6 |  |
| S/C=C(S)\C(Cl)=N/S | 0.6 ± 0.6 |  |
| ClC1N=[SH]SC12CS2 | 16.5 ± 0.6 |  |
| S=[NH+]/C(Cl)=C(\[S-])CS | -0.9 ± 2.1 | [1,2] hydrogen shift |

Reactions of CC1CCSC=C1CO

| product | reaction energy (kcal/mol) | kind |
|---|---|---|
| C/C=C(\C=S)CO.C=C | 43.2 ± 0.6 | retro-[4+2] cycloaddition |
| C[C@@H]1CCSC[C@@H]1C=O | -7.2 ± 0.6 |  |
| C=C[C@@H](C)[C@H](C=S)CO | 25.3 ± 0.6 |  |
| C=O.CC1C=CSCC1 | 20.7 ± 0.6 | loss of formaldehyde |
| C=C(CO)C(C)CC=S | 23.1 ± 0.6 |  |